Lowest calculated barriers found (electronic energies, gas phase; reactants and products apart; closed-shell steps only; from a machine-learned potential)

{
  "reactant": "C[SiH2]CC1(S)ON=CCC1=O",
  "reactions_kcal_mol": [
    {
      "product": "C[SiH2]C[C@]12ON=CC[C@@]1(O)S2",
      "barrier": 36.9,
      "reaction_energy": 5.3,
      "error": 0.8
    },
    {
      "product": "C[SiH2]C[C@]12ON[C@H](CC1=O)S2",
      "barrier": 37.9,
      "reaction_energy": -5.6,
      "error": 0.8
    },
    {
      "product": "C[SiH2]CC(=S)C(=O)C/C=N\\O",
      "barrier": 39.0,
      "reaction_energy": 2.8,
      "error": 0.8
    },
    {
      "product": "C[SiH2]CC(=S)C(=O)CCN=O",
      "barrier": 41.7,
      "reaction_energy": 19.2,
      "error": 0.8
    },
    {
      "product": "C[SiH2]/C=C(\\S)C(=O)CCN=O",
      "barrier": 61.1,
      "reaction_energy": 22.1,
      "error": 0.8
    }
  ]
}

* * *

{
  "reactant": "CC(O)(SCN)C(=N)O",
  "reactions_kcal_mol": [
    {
      "product": "CC(O)(SCN)C(N)=O",
      "barrier": 34.6,
      "reaction_energy": -15.7,
      "error": 0.6,
      "type": "[1,3] hydrogen shift"
    },
    {
      "product": "C=N.CC(O)(S)C(=N)O",
      "barrier": 41.3,
      "reaction_energy": 22.0,
      "error": 0.6
    },
    {
      "product": "C[C@]1(O)SCN[C@@]1(N)O",
      "barrier": 44.5,
      "reaction_energy": -6.6,
      "error": 0.6
    },
    {
      "product": "CC(=O)C(=N)O.NCS",
      "barrier": 47.2,
      "reaction_energy": 8.1,
      "error": 0.7
    },
    {
      "product": "CC1(O)SCNC1=N.O",
      "barrier": 50.3,
      "reaction_energy": 1.6,
      "error": 0.6,
      "type": "loss of water"
    },
    {
      "product": "CC(O)(C#N)SCN.O",
      "barrier": 67.8,
      "reaction_energy": 12.2,
      "error": 0.6,
      "type": "loss of water"
    },
    {
      "product": "C=C(SCN)C(=N)O.O",
      "barrier": 70.1,
      "reaction_energy": 14.4,
      "error": 0.6,
      "type": "loss of water"
    }
  ]
}

* * *

{
  "reactant": "C=NC1(CC)CN(C)C1=C",
  "reactions_kcal_mol": [
    {
      "product": "C#CN(C)C/C(CC)=N/C",
      "barrier": 62.7,
      "reaction_energy": 17.9,
      "error": 0.7
    },
    {
      "product": "C=CC(CC)(CN=C)N=C",
      "barrier": 86.2,
      "reaction_energy": -0.4,
      "error": 0.7
    }
  ]
}

* * *

{
  "reactant": "CC[C@H]1C(=O)[C@@H](C)CC=C1O",
  "reactions_kcal_mol": [
    {
      "product": "CC[C@@H]1C(=O)CC[C@H](C)C1=O",
      "barrier": 61.3,
      "reaction_energy": -9.6,
      "error": 0.5,
      "type": "[1,3] hydrogen shift"
    },
    {
      "product": "CC.CC1C=CC(O)=CC1=O",
      "barrier": 71.6,
      "reaction_energy": 14.3,
      "error": 2.1,
      "type": "loss of ethane"
    },
    {
      "product": "C=C[C@@]1(O)[C@@H](CC)C(=O)[C@H]1C",
      "barrier": 71.6,
      "reaction_energy": 26.3,
      "error": 2.1,
      "type": "[1,3] shift of a group"
    },
    {
      "product": "CCC1=C(O)C(C)CC=C1O",
      "barrier": 71.7,
      "reaction_energy": 9.1,
      "error": 0.4,
      "type": "[1,3] hydrogen shift"
    },
    {
      "product": "C/C=C/C=C(/O)C(C=O)CC",
      "barrier": 77.9,
      "reaction_energy": 24.2,
      "error": 0.5
    },
    {
      "product": "C=CC/C=C(/O)C(C=O)CC",
      "barrier": 89.9,
      "reaction_energy": 30.1,
      "error": 0.5
    },
    {
      "product": "CCCC(=O)C(C)CC=C=O",
      "barrier": 92.1,
      "reaction_energy": 16.4,
      "error": 0.5
    }
  ]
}

* * *

{
  "reactant": "C=CC1=CONC1CC",
  "reactions_kcal_mol": [
    {
      "product": "C=C[C@]1(C=O)N[C@H]1CC",
      "barrier": 34.4,
      "reaction_energy": -19.6,
      "error": 2.1,
      "type": "[1,3] shift of a group"
    }
  ]
}

* * *

{
  "reactant": "CP1CC1CC1=C(F)S1",
  "reactions_kcal_mol": [
    {
      "product": "FC(=S)[C@H]1C[C@H]2CP2C1",
      "barrier": 19.0,
      "reaction_energy": -59.5,
      "error": 0.7
    },
    {
      "product": "CP1CC1/C=C\\C(F)=S",
      "barrier": 25.2,
      "reaction_energy": -46.8,
      "error": 0.7
    },
    {
      "product": "CP1CC1CC(F)=C=S",
      "barrier": 31.4,
      "reaction_energy": -26.2,
      "error": 0.6
    },
    {
      "product": "CPC/C=C\\C1=C(F)S1",
      "barrier": 60.4,
      "reaction_energy": -1.4,
      "error": 0.7
    }
  ]
}

* * *

{
  "reactant": "C#CC1=NN(C)O1.C/C(N)=C/N1C=NO1",
  "reactions_kcal_mol": [
    {
      "product": "C#C[C@]1([C@H](C(C)=N)N2C=NO2)NN(C)O1",
      "barrier": 38.7,
      "reaction_energy": -2.6,
      "error": 1.1,
      "type": "addition"
    }
  ]
}

* * *

{
  "reactant": "C=C(F)S/C=C\\C",
  "reactions_kcal_mol": [
    {
      "product": "C=CC=S.C=CF",
      "barrier": 55.5,
      "reaction_energy": 20.4,
      "error": 0.5
    },
    {
      "product": "C#CF.CCC=S",
      "barrier": 76.8,
      "reaction_energy": 52.9,
      "error": 0.5
    }
  ]
}

* * *

{
  "reactant": "C/C(Cl)=C/C(C)N",
  "reactions_kcal_mol": [
    {
      "product": "C=C=CC(C)N.Cl",
      "barrier": 65.8,
      "reaction_energy": 32.6,
      "error": 0.5,
      "type": "loss of hydrogen chloride"
    },
    {
      "product": "C=C/C=C(/C)Cl.N",
      "barrier": 73.8,
      "reaction_energy": 12.8,
      "error": 0.5,
      "type": "loss of ammonia"
    },
    {
      "product": "C=C(Cl)/C=C\\C.N",
      "barrier": 76.7,
      "reaction_energy": 17.8,
      "error": 0.5,
      "type": "loss of ammonia"
    },
    {
      "product": "C[C@H]1N[C@H]1[C@H](C)Cl",
      "barrier": 79.2,
      "reaction_energy": 9.9,
      "error": 0.5
    }
  ]
}

* * *

{
  "reactant": "C=CN(C)N=S.CC1SCNS1",
  "reactions_kcal_mol": [
    {
      "product": "CC1SCN(CCN(C)N=S)S1",
      "barrier": 51.0,
      "reaction_energy": -17.2,
      "error": 0.8,
      "type": "addition"
    },
    {
      "product": "C[C@H]1SCN([C@H](C)N(C)N=S)S1",
      "barrier": 53.2,
      "reaction_energy": -21.9,
      "error": 0.8,
      "type": "addition"
    }
  ]
}

* * *

{
  "reactant": "C=C1SCC1CC",
  "reactions_kcal_mol": [
    {
      "product": "CCC1CC(=S)C1",
      "barrier": 57.7,
      "reaction_energy": 3.3,
      "error": 2.1
    },
    {
      "product": "C=C=S.C=CCC",
      "barrier": 79.2,
      "reaction_energy": 29.6,
      "error": 2.1,
      "type": "retro-[2+2] cycloaddition"
    },
    {
      "product": "C=C1[SH+]C[C-]1CC",
      "barrier": 80.8,
      "reaction_energy": 71.7,
      "error": 0.7,
      "type": "hydrogen shift"
    },
    {
      "product": "CCC1[CH-][S+]=C1C",
      "barrier": 83.0,
      "reaction_energy": 43.2,
      "error": 0.5,
      "type": "[1,4] hydrogen shift"
    }
  ]
}

* * *

{
  "reactant": "C[C@]1(N)O[C@@H]2CCN21",
  "reactions_kcal_mol": [
    {
      "product": "C/C(N)=N\\CCC=O",
      "barrier": 19.8,
      "reaction_energy": -31.6,
      "error": 0.6
    },
    {
      "product": "C1=NCC1.CC(N)=O",
      "barrier": 40.1,
      "reaction_energy": -11.5,
      "error": 0.6,
      "type": "retro-[2+2] cycloaddition"
    },
    {
      "product": "CC(=N)NCCC=O",
      "barrier": 50.8,
      "reaction_energy": -35.8,
      "error": 0.6
    }
  ]
}